Easiest reactions found, calculated (electronic energies, gas phase; products apart; closed-shell steps only)

# COCC(=O)CC1CC1
* C=C(O)CC1CC1.C=O, barrier 61.9 ± 0.4 kcal/mol; ΔE = 17.3 ± 0.4 kcal/mol  (loss of formaldehyde)
* CO/C=C(/O)CC1CC1, barrier 69.3 ± 0.4 kcal/mol; ΔE = 11.0 ± 0.4 kcal/mol  ([1,3] hydrogen shift)
* C=C(C)CC(=O)COC, barrier 71.2 ± 2.0 kcal/mol; ΔE = -8.8 ± 0.4 kcal/mol
* [CH]OCC(O)CC1CC1, barrier 79.4 ± 0.4 kcal/mol; ΔE = 54.4 ± 0.4 kcal/mol
* CC/C=C\C(=O)COC, barrier 79.4 ± 2.0 kcal/mol; ΔE = -7.1 ± 0.4 kcal/mol
* C1=CC1.C=C(O)COC, barrier 79.7 ± 0.4 kcal/mol; ΔE = 59.4 ± 0.4 kcal/mol
* C=C1CC1.COCC=O, barrier 87.7 ± 0.4 kcal/mol; ΔE = 40.9 ± 0.4 kcal/mol
* COC.O=C=CC1CC1, barrier 89.5 ± 0.4 kcal/mol; ΔE = 28.5 ± 0.4 kcal/mol